Computed reactions, easiest found (gas phase, no zero-point energy; products apart)

**C[C@H]1O[C@]1(C)CC=O**
* C=C(C)C(C)OC=O, Ea = 46.0 ± 0.3 kcal/mol, energy change -19.5 ± 0.3 kcal/mol
* C=COC(C)C(C)=O, Ea = 48.0 ± 0.3 kcal/mol, energy change -6.8 ± 0.3 kcal/mol
* C/C(=C\C=O)C(C)O, Ea = 53.2 ± 0.3 kcal/mol, energy change -10.3 ± 0.3 kcal/mol
* CC(=O)C(C)CC=O, Ea = 56.3 ± 2.0 kcal/mol, energy change -24.0 ± 0.3 kcal/mol
* C=CC(C)(O)CC=O, Ea = 61.9 ± 0.3 kcal/mol, energy change -8.3 ± 0.3 kcal/mol
* C=C(CC=O)C(C)O, Ea = 62.7 ± 0.3 kcal/mol, energy change -8.2 ± 0.3 kcal/mol
* C[C@H]1O[C@]1(C)/C=C/O, Ea = 68.7 ± 0.3 kcal/mol, energy change 8.1 ± 0.3 kcal/mol  ([1,3] hydrogen shift)
* C=C1OC1C.C=CO, Ea = 69.7 ± 0.3 kcal/mol, energy change 42.0 ± 0.3 kcal/mol